Isomers, calculated energies in kJ/mol (gas phase, electronic energies; best shapes found; machine-learned potential, ±2 kJ/mol)

CC(=C=CC=O)CF  0
CC1=C(C(F)C=O)C1  97
CC1=C(/C(F)=C\O)C1  105
C=C1C[C@]12[C@H](O)[C@H]2F  156
CC1=C[C@]12[C@@H](O)[C@@H]2F  207